Calculated relative energies of isomers, eV (gas phase, electronic energies; best shapes found; ±0.03 eV)

C[C@H]1[SiH2]CCC(=N)[C@@H]1C  0.00
CC1=C(N)CC[SiH2]C1C  0.12
C[C@H]1[C@H](C)[C@]2(N)CC[Si@H]12  1.13

COC(C)(Cl)CC(=O)Cl  0.00
C=C(CC(O)(Cl)Cl)OC  0.73
C=C(O)CC(Cl)(Cl)OC  0.81